Computed reactions, easiest found (gas phase, electronic energies; products apart)

Reactions of CCS[C@H](O)[C@H](CC)CN
- CCC(C=O)CN.CCS: activation energy 52.8 ± 0.7 kcal/mol, reaction energy 17.3 ± 0.7 kcal/mol
- C=C.CC[C@H](CN)[C@@H](O)S: activation energy 84.0 ± 0.7 kcal/mol, reaction energy 27.8 ± 0.7 kcal/mol  (loss of ethylene)
- CC/C=C(/O)SCC.CN: activation energy 88.0 ± 2.1 kcal/mol, reaction energy 25.6 ± 0.7 kcal/mol  (loss of methylamine)
- CCCCN.CCSC=O: activation energy 94.1 ± 0.7 kcal/mol, reaction energy 10.9 ± 0.7 kcal/mol
- CCS[C@@H](CN)[C@H](O)CC: activation energy 107.0 ± 0.7 kcal/mol, reaction energy 1.2 ± 0.7 kcal/mol

---

Reactions of C=C(C)C1CN1N
- CC(C)=CCN=N: activation energy 42.4 ± 0.5 kcal/mol, reaction energy -16.1 ± 0.5 kcal/mol
- CC(C)=C/C=N/N: activation energy 42.9 ± 2.1 kcal/mol, reaction energy -26.0 ± 0.5 kcal/mol
- C=C(C)C(C)N=N: activation energy 51.5 ± 2.1 kcal/mol, reaction energy -17.1 ± 0.5 kcal/mol

---

Reactions of C=C(Cl)CN(O)C#N
- C=C(Cl)CN=C=NO: activation energy 37.9 ± 0.6 kcal/mol, reaction energy 9.0 ± 0.6 kcal/mol  ([3,3] sigmatropic shift)
- C=C=CN(O)C#N.Cl: activation energy 78.4 ± 0.6 kcal/mol, reaction energy 32.4 ± 0.6 kcal/mol  (loss of hydrogen chloride)
- C=C(Cl)CN1OC1=N: activation energy 78.8 ± 0.6 kcal/mol, reaction energy 11.3 ± 0.6 kcal/mol
- C#CCN(O)C#N.Cl: activation energy 78.8 ± 0.6 kcal/mol, reaction energy 32.8 ± 0.6 kcal/mol  (loss of hydrogen chloride)
- C=C(Cl)CN=O.[C-]#[NH+]: activation energy 78.8 ± 0.6 kcal/mol, reaction energy 35.5 ± 0.6 kcal/mol